[1,5] hydrogen shift, calculated (gas phase, electronic energies; closed-shell steps only)

reaction energy, barrier in kJ/mol
CCC1SCC(=O)/C1=C\N>>CCC1SCC(O)=C1C=N  27 ± 3  41 ± 3
CCC(=N)/C(Cl)=N\N>>CC/C(N)=C(\Cl)N=N  17 ± 2  44 ± 2
CC(O)(N=S)NO>>CC(O)(N=[SH+])N[O-]  30 ± 9  70 ± 9
NOCC1=NSSC=C1Cl>>[NH-]OCC1=[NH+]SSC=C1Cl  143 ± 9  146 ± 9
CN/C=C(/C)C#CO>>C/N=C/C(C)=C=CO  -46 ± 2  158 ± 2
C=N/[N+](C)=C\Cc1nsc([O-])n1>>C/N=[N+](C)\C=C/c1nsc([O-])n1  34 ± 4  159 ± 4
C=COC(=O)C=C1CCC1>>C=CO/C(O)=C/C1=CCC1  112 ± 2  193 ± 2
C/C(C#CC#CCO)=C/CN>>CC(=C=CC#CCO)/C=C/N  -7 ± 3  204 ± 3
C=NN1SNOC1CON>>C[N-]N1[S+]=NOC1CON  112 ± 3  211 ± 3
CC#CC(=S)C(=S)CO>>CC=C=C([S-])C(=S)C=[OH+]  95 ± 9  251 ± 9
CC(C)C1=CC(N)=C=C1>>CC(C)=C1C=CC(N)=C1  -267 ± 9  284 ± 9
NC1=CC(F)=C=C1>>NC1C#CC(F)=C1  124 ± 9  290 ± 9
C=C/C(N)=C1\CCC1(C)C>>C/C=C(\N)C1=CCC1(C)C  -3 ± 3  291 ± 3
O=NC1=CC(F)CO1>>O/N=C1/C=C(F)CO1  -86 ± 9  316 ± 9
CC/N=C(\CCl)C(C)=N>>C/C=N/C(CCl)=C(\C)N  -11 ± 3  356 ± 3